CC(C)CC(=O)Cl with 14 partners: lowest calculated barriers found (gas phase, electronic energies; reactants and products apart)

| partner | products | barrier (kcal/mol) | reaction energy (kcal/mol) |
|---|---|---|---|
| 1-methoxybutadiene | CO/C=C/C(C)O/C(Cl)=C\C(C)C | 40 ± 1 | +6 ± 1 |
| water | CC(C)CC(=O)O.Cl | 21 ± 1 | -9 ± 1 |
| furan | CC(C)CC(=O)[C@H]1C=C[C@@H](Cl)O1 | 36 ± 1 | -1 ± 1 |
| ozone | CC(C)(CC(=O)Cl)OOO | 23 ± 2 | -48 ± 1 |
| methylamine | CNC(=O)CC(C)C.Cl | 5 ± 1 | -14 ± 1 |
| hydrogen chloride | CC(C)CC(O)(Cl)Cl | 35 ± 1 | +3 ± 1 |
| hydrogen bromide | CC(C)CC(=O)Br.Cl | 20 ± 1 | -1 ± 1 |
| 2-methoxybutadiene | C=C(OC)C(C)O/C(Cl)=C\C(C)C | 40 ± 1 | +4 ± 1 |
| ethanol | CCOC(O)(Cl)CC(C)C | 41 ± 1 | -5 ± 1 |
| hydrogen fluoride | CC(C)CC(=O)F.Cl | 24 ± 1 | -3 ± 1 |
| dimethylborane | CB(C)Cl.CC(C)CC=O | 10 ± 1 | -27 ± 1 |
| phenol | CC(C)CC(=O)Oc1ccccc1.Cl | 22 ± 1 | -6 ± 1 |
| vinyl alcohol | CC(C)CC(O)(Cl)CC=O | 20 ± 1 | -15 ± 1 |
| phosphaethene | CPO/C(Cl)=C\C(C)C | 25 ± 1 | -16 ± 1 |